Computed reactions, easiest found (gas phase, electronic energies; products apart; closed-shell steps only; from a machine-learned potential)

N[C@H]1P2C(=S)[C@@H](Br)[C@]12S
→ [NH2+]=C[C@]1(S)P=C([S-])[C@H]1Br: ΔE = 19 ± 1 kcal/mol; Ea = 24 ± 1 kcal/mol  (ring opening)
→ NC1=[PH]=C([S-])C(Br)C1=[SH+]: ΔE = -19 ± 1 kcal/mol; Ea = 30 ± 1 kcal/mol
→ N[C@H]1C(S)=PC(=S)[C@H]1Br: ΔE = -20 ± 1 kcal/mol; Ea = 33 ± 1 kcal/mol
→ [NH2+]=C[C@]1([S-])PC(=S)[C@H]1Br: ΔE = 20 ± 1 kcal/mol; Ea = 34 ± 1 kcal/mol

C=C(O)C(=N)CCC
→ CCCC(=N)C(C)=O: ΔE = -6 ± 1 kcal/mol; Ea = 66 ± 1 kcal/mol  ([1,3] hydrogen shift)
→ CC/C=C(/N)C(C)=O: ΔE = -2 ± 1 kcal/mol; Ea = 76 ± 1 kcal/mol
→ C=C(O)C#N.CCC: ΔE = 17 ± 1 kcal/mol; Ea = 105 ± 1 kcal/mol

OC#CC/C=C/Cl
→ O=C=C1CC1CCl: ΔE = -17 ± 1 kcal/mol; Ea = 46 ± 1 kcal/mol
→ O=C=CC/C=C/Cl: ΔE = -30 ± 1 kcal/mol; Ea = 62 ± 1 kcal/mol
→ O[C]/C=C\C=C\Cl: ΔE = 20 ± 1 kcal/mol; Ea = 65 ± 1 kcal/mol  ([1,2] hydrogen shift)
→ OC1=CCC=C1Cl: ΔE = -46 ± 1 kcal/mol; Ea = 71 ± 1 kcal/mol
→ O=C=C=C/C=C/Cl.[H][H]: ΔE = 16 ± 1 kcal/mol; Ea = 81 ± 1 kcal/mol  (loss of hydrogen)

CON1CCC1CN
→ CO.NCC1=NCC1: ΔE = -16 ± 1 kcal/mol; Ea = 65 ± 1 kcal/mol  (loss of methanol)
→ CONC/C=C/CN: ΔE = 0 ± 1 kcal/mol; Ea = 66 ± 2 kcal/mol
→ C=C1CCN1OC.N: ΔE = 15 ± 1 kcal/mol; Ea = 77 ± 1 kcal/mol  (loss of ammonia)